Loss of water: 6 computed examples (gas phase, no zero-point energy; closed-shell steps only; from a machine-learned potential, ±0.6 kcal/mol)

barrier in kcal/mol
CN[C@@H](O)C[C@@H](C)CF | C/N=C/CC(C)CF.O | 50.6
C=C1CC(C)=C(Cl)N(O)C1O | C=C(C=O)CC1(C)N=C1Cl.O | 53.3
C=CCC/C(C)=N/CO | C=CCCC(=C)N=C.O | 56.9
C[C@H](Br)C(=O)N[C@@H](C)O | C/C=N/C(=O)C(C)Br.O | 58.6
CC(O)(O)SS | C=C(O)SS.O | 70.7
O[C@@]12CNO[C@@H]1C2 | C1=C2CC2ON1.O | 88.8